Loss of carbon dioxide: 6 computed examples (gas phase, no zero-point energy; products apart; closed-shell steps only; ±0.7 kcal/mol)

reaction energy, barrier in kcal/mol
CN(C)C(=O)CC(=O)O>>C=C(O)N(C)C.O=C=O  +19.2  27.9
CN(CC(F)(F)F)C(=O)CCC(=O)O>>CCC(=O)N(C)CC(F)(F)F.O=C=O  -3.3  75.9
BN/C=C(/OC)OC=O>>BN/C=C/OC.O=C=O  -16.5  76.1
CN(C)C(=O)CCC(=O)O>>CCC(=O)N(C)C.O=C=O  -3.3  77.0
CC(=O)N(C)CCC(=O)O>>CCN(C)C(C)=O.O=C=O  -4.5  78.1
CN(Cc1cccs1)C(=O)CCC(=O)O>>CCC(=O)N(C)Cc1cccs1.O=C=O  -3.5  79.4